Easiest reactions found, calculated (gas phase, no zero-point energy; relative to separate molecules; products apart, ions in contact; closed-shell steps only)

Start: CC1O[SiH2]S1.COC(C)N=N
- CO[C@H](C)NN[Si@@H]1O[C@H](C)S1: barrier 37 ± 1 kcal/mol, reaction energy -44 ± 1 kcal/mol  (addition)
- CC=S.COC(C)[N+](=N)[SiH2][O-]: barrier 39 ± 1 kcal/mol, reaction energy 23 ± 1 kcal/mol
- CC([S-])O[SiH3].COC(C)[N+]#N: barrier 57 ± 2 kcal/mol, reaction energy 47 ± 2 kcal/mol

---

Start: COO.COP(=O)(OC)OCc1cccs1
- COOP(O)(OC)(OC)OCc1cccs1: barrier 24 ± 1 kcal/mol, reaction energy 8 ± 1 kcal/mol  (addition)

---

Start: CB(S)CC(N)O
- CB(S)CC=O.N: barrier 41 ± 1 kcal/mol, reaction energy 9 ± 1 kcal/mol  (loss of ammonia)
- CB(S)CC=N.O: barrier 51 ± 1 kcal/mol, reaction energy 13 ± 1 kcal/mol  (loss of water)
- CB(S)/C=C/N.O: barrier 52 ± 1 kcal/mol, reaction energy 6 ± 1 kcal/mol  (loss of water)
- CB(S)/C=C/O.N: barrier 56 ± 1 kcal/mol, reaction energy 12 ± 1 kcal/mol  (loss of ammonia)

---

Start: C/C(=C(\O)CCF)C(C)C
- C=C/C(O)=C(/C)C(C)C.F: barrier 66 ± 1 kcal/mol, reaction energy 11 ± 1 kcal/mol  (loss of hydrogen fluoride)
- C.C/C=C(C)\C(O)=C\CF: barrier 86 ± 1 kcal/mol, reaction energy 19 ± 1 kcal/mol  (loss of methane)
- C.CC(C)=C=C(O)CCF: barrier 108 ± 2 kcal/mol, reaction energy 32 ± 1 kcal/mol  (loss of methane)

---

Start: CN(N)CF.O=c1son(Cl)c1=S
- CN(CF)NSC1C(=O)SON1Cl: barrier 34 ± 1 kcal/mol, reaction energy -11 ± 1 kcal/mol  (addition)

---

Start: CC1=C=C(N)S1.S=C=C=CCl
- CC1=C(C([S-])=C=CCl)C(=[NH2+])S1: barrier -2 ± 1 kcal/mol, reaction energy -52 ± 1 kcal/mol  (addition)